Ring closure (ring of 5), calculated (electronic energies, gas phase; closed-shell steps only)

reaction energy, barrier in kJ/mol
C=C=C=NC#CN=C | C=NC1=[C-][N+]#CC1=C | 91 ± 3 | 240 ± 9
C#CCC(=O)/C=C(/C)[O-] | CC(=O)C1C=[C-]CC1=O | 78 ± 2 | 153 ± 2
Cl/C=[O+]/Cc1ccncc1 | Cl[C@@H]1OCC2=CC=[N+]=C[C@H]21 | 54 ± 3 | 85 ± 3
B/C(N)=C(O)\N=C/C | CC1[BH2-]C(=[NH2+])C(O)=N1 | -42 ± 2 | 53 ± 3